[R]C(O)(O)CCF (loss of acetic acid): calculated barriers for 5 substituents R (gas phase, electronic energies; products apart; closed-shell steps only; lowest routes found; from a machine-learned potential, ±0.6 kcal/mol)

R = methyl: CC(O)(O)CCF → CC(=O)O.CCF

barrier, reaction energy (kcal/mol)
- methoxy  80.1  -4.7
- methyl  81.8  -0.6
- vinyl  82.1  -1.9
- H  83.3  1.7
- difluoromethyl  85.2  6.8